Computed reactions, easiest found (electronic energies, gas phase; products apart; closed-shell steps only; ±0.6 kcal/mol)

reaction, barrier, reaction energy (kcal/mol)
COC#C[C@@H]1C[C@@H](O)C1 -> COC#CC1C=CC1.O | 74.9 | 18.5
COC#C[C@@H]1C[C@@H](O)C1 -> COC#CC(C)CC=O | 77.1 | -13.6
C[C@](N)(C=O)[C@@H](O)CO -> C[C@@]1(N)[C@@H](O)CO[C@H]1O | 34.2 | -6.7
C[C@](N)(C=O)[C@@H](O)CO -> C/C(N)=C\O.O=CCO | 39.8 | 24.9
C[C@](N)(C=O)[C@@H](O)CO -> C[C@@]1(N)[C@@H](O)CO[C@@H]1O | 40.6 | -4.7
C[C@](N)(C=O)[C@@H](O)CO -> C[C@](N)(CO)[C@@H](O)C=O | 45.0 | -1.3
C[C@](N)(C=O)[C@@H](O)CO -> CC([NH3+])(C=O)[C-](O)CO | 68.0 | 61.8
C[C@](N)(C=O)[C@@H](O)CO -> C=O.C[C@]1(N)O[C@H]1CO | 70.0 | 37.2
C[C@](N)(C=O)[C@@H](O)CO -> C=C(C=O)C(O)CO.N | 83.3 | 14.5
C[C@](N)(C=O)[C@@H](O)CO -> CC(N)C=O.O=CCO | 88.1 | 17.2
C[C@](N)(C=O)[C@@H](O)CO -> C=O.CC(N)(C=O)CO | 99.8 | 20.6
C[C@]12NC[C@H]1C(=O)[C@@H]2Cl -> CC1=[NH+]CC=C([O-])C1Cl | 20.9 | 5.7
C[C@]12NC[C@H]1C(=O)[C@@H]2Cl -> C/C(=C\Cl)NCC=C=O | 28.8 | -6.2
C[C@]12NC[C@H]1C(=O)[C@@H]2Cl -> CC1=[NH+]CC1/C([O-])=C\Cl | 34.4 | 26.5
C[C@]12NC[C@H]1C(=O)[C@@H]2Cl -> CC1=NCC1C(=O)CCl | 52.4 | -10.2
N#C[C@]1(O)[C@H]2C(=O)[C@H]21 -> N#C/C(O)=C\C=C=O | 33.5 | -30.6
N#C[C@]1(O)[C@H]2C(=O)[C@H]21 -> N#C/C(O)=C/C=C=O | 43.3 | -32.5
N#C[C@]1(O)[C@H]2C(=O)[C@H]21 -> O=C1[C@@H]2C(=O)[C@H]12.[C-]#[NH+] | 82.4 | 29.6
N#C[C@]1(O)[C@H]2C(=O)[C@H]21 -> N#C[C@]1(O)C2=C(O)[C@H]21 | 87.6 | 33.0